Dissociation, calculated barrier (gas phase, electronic energies; closed-shell steps only; machine-learned potential)

barrier in kJ/mol
- NC/C(=C(\N)O)C(N)(O)Cl → NC/C(C(=[NH2+])O)=C(\N)O.[Cl-]: 21 ± 3
- CN(COCS)C(N)Cl → CN(C=[NH2+])COCS.[Cl-]: 43 ± 3
- C=C([C@@H](N)[C@@H](C)Cl)N(N)Br → C=C(N=[NH2+])[C@@H](N)[C@@H](C)Cl.[Br-]: 63 ± 3
- ClC(Cl)c1cccs1 → Cl/C=C1/C=CC=[S+]1.[Cl-]: 184 ± 2
- ClC(Cl)c1ccco1 → Cl/C=C1/C=CC=[O+]1.[Cl-]: 184 ± 2
- CCOSC(=O)NSCl → CCOSC(=O)[NH+]=S.[Cl-]: 247 ± 9